Calculated reactions (gas phase, electronic energies; relative to separate molecules; closed-shell steps only)

Reactant: C[C@H](Cl)[C@H]1S[C@@]1(C)O
Product: CC(=O)[C@H](S)[C@H](C)Cl
Barrier: 28.3 ± 0.6 kcal/mol

Reactant: C[C@H](Cl)[C@H]1S[C@@]1(C)O
Product: C/C(O)=C(\S)C(C)Cl
Barrier: 43.2 ± 0.6 kcal/mol

Reactant: C[C@H](Cl)[C@H]1S[C@@]1(C)O
Product: C[C@@H](O)C(=S)[C@H](C)Cl
Barrier: 43.8 ± 0.6 kcal/mol

Reactant: C[C@H](Cl)[C@H]1S[C@@]1(C)O
Product: C=C(O)[C@H](S)[C@H](C)Cl
Barrier: 45.4 ± 0.6 kcal/mol

Reactant: C[C@H](Cl)[C@H]1S[C@@]1(C)O
Product: C=C[C@H]1S[C@@]1(C)O.Cl
Barrier: 55.0 ± 0.6 kcal/mol

Reactant: C[C@H](Cl)[C@H]1S[C@@]1(C)O
Product: C/C(Cl)=C\C(C)(O)S
Barrier: 63.7 ± 0.6 kcal/mol

* * *

Reactant: COC(C=O)C(C)(C)O
Product: CC(C)=O.CO/C=C/O
Barrier: 36.5 ± 0.4 kcal/mol

Reactant: COC(C=O)C(C)(C)O
Product: CO[C@H]1[C@H](O)OC1(C)C
Barrier: 49.5 ± 0.4 kcal/mol

Reactant: COC(C=O)C(C)(C)O
Product: C=O.CC(C)(O)/C=C/O
Barrier: 61.7 ± 0.4 kcal/mol

Reactant: COC(C=O)C(C)(C)O
Product: COC(C=O)=C(C)C.O
Barrier: 65.1 ± 0.4 kcal/mol

Reactant: COC(C=O)C(C)(C)O
Product: CC(C)=O.COCC=O
Barrier: 87.9 ± 0.4 kcal/mol

Reactant: COC(C=O)C(C)(C)O
Product: C.COC(C=O)C(C)=O
Barrier: 90.2 ± 0.4 kcal/mol

* * *

Reactant: CC1=C(F)NCCN1C
Product: CC1=C=NCCN1C.F
Barrier: 72.1 ± 0.6 kcal/mol

Reactant: CC1=C(F)NCCN1C
Product: C=CN(C)/C(C)=C(\N)F
Barrier: 73.0 ± 2.1 kcal/mol

Reactant: CC1=C(F)NCCN1C
Product: CC1=C(F)N[CH-]C[NH+]1C
Barrier: 76.4 ± 0.6 kcal/mol

* * *

Reactant: C/C=C(/F)N=C=C=NS
Product: C=C/C(F)=N\C=C=NS
Barrier: 27.7 ± 0.6 kcal/mol

Reactant: C/C=C(/F)N=C=C=NS
Product: CC#CN=C=C=NS.F
Barrier: 73.8 ± 0.6 kcal/mol

* * *

Reactant: C#COC1=CCON1
Product: C#COC(=N)CC=O
Barrier: 37.6 ± 2.1 kcal/mol

* * *

Reactant: OC(F)(CNS)N[SiH3]
Product: F[SiH3].N=C(O)CNS
Barrier: 22.9 ± 0.6 kcal/mol

Reactant: OC(F)(CNS)N[SiH3]
Product: F.O=C(CNS)N[SiH3]
Barrier: 26.8 ± 0.6 kcal/mol

Reactant: OC(F)(CNS)N[SiH3]
Product: N=C(F)CNS.O[SiH3]
Barrier: 41.5 ± 0.6 kcal/mol

Reactant: OC(F)(CNS)N[SiH3]
Product: N[SiH3].O=C(F)CNS
Barrier: 42.3 ± 0.6 kcal/mol

Reactant: OC(F)(CNS)N[SiH3]
Product: OC1(F)CN(S)[SiH2]N1.[H][H]
Barrier: 48.8 ± 0.6 kcal/mol

* * *

Reactant: C=CC(S)(Cl)CCOC
Product: C=CC(=S)CCOC.Cl
Barrier: 37.8 ± 0.7 kcal/mol

Reactant: C=CC(S)(Cl)CCOC
Product: COCCC(=S)C(C)Cl
Barrier: 56.5 ± 0.7 kcal/mol

Reactant: C=CC(S)(Cl)CCOC
Product: C/C=C(\S)Cl.C=COC
Barrier: 63.0 ± 0.6 kcal/mol

Reactant: C=CC(S)(Cl)CCOC
Product: C=CC(S)(Cl)C=C.CO
Barrier: 69.3 ± 0.6 kcal/mol

Reactant: C=CC(S)(Cl)CCOC
Product: C=CC(=S)Cl.CCOC
Barrier: 82.8 ± 0.6 kcal/mol

Reactant: C=CC(S)(Cl)CCOC
Product: CC[C@H]1OCC[C@]1(S)Cl
Barrier: 86.6 ± 0.7 kcal/mol

* * *

Reactant: CC(Cl)N1CN1.O=C=C1COC1
Product: CC(Cl)N1CN1C(=O)C1COC1
Barrier: 38.0 ± 0.8 kcal/mol

Reactant: CC(Cl)N1CN1.O=C=C1COC1
Product: CC(Cl)N1CC2(COC2)C(=O)N1
Barrier: 50.3 ± 0.8 kcal/mol